Computed reactions and their energies (electronic energies, gas phase; products apart; machine-learned potential, ±0.6 kcal/mol)

product, reaction energy (kcal/mol)

**C=C1CC1/C(O)=C\S**
C=CC/C=C(/O)C=S	-22
C[C@]12C[C@H]1[C@]2(O)C=S	4
C=C(C)/C=C(\O)C=S	-32
C=CC/C=C(\O)C=S	-25
C#CC/C=C(\O)CS	-5

* * *

**CCC(O)(NC)ONC**
CCC(=O)NC.CNO	-1
CCC(=O)ONC.CN	2
CC/C(O)=N/C.CNO	14
CC/C(=N\C)ONC.O	10
C=N.CCC(O)(O)NC	-16

* * *

**CCNC(C)(O)C(C)(C)S**
CC(=O)C(C)(C)S.CCN	10
CC/N=C(\C)C(C)(C)S.O	12
CC(C)S.CCNC(C)=O	-4
CC[NH2+]C(C)(O)C(C)(C)[S-]	10
C=C(O)C(C)(C)S.CCN	22
CC(C)=S.CCNC(C)O	21
C.CCNC(=O)C(C)(C)S	-8
CC(C)S.CC/N=C(\C)O	9